[R]c1ccco1 with hydrogen cyanide ([4+2] cycloaddition): computed barriers against R (gas phase, electronic energies; relative to separate molecules; lowest routes found; ±0.7 kcal/mol)

R = isopropyl: C#N.CC(C)c1ccco1 → CC(C)[C@@]12C=C[C@@H](C=N1)O2

R,barrier / kcal/mol,reaction energy / kcal/mol
2-hydroxyethyl,29.2,11.9
amino,29.8,10.0
isopropyl,30.8,13.0
cyclopropyl,30.9,13.4
methyl,31.3,13.5
aminomethyl,31.5,12.7
cyclobutyl,32.0,13.6
chloro,32.5,12.9
trimethylsilyl,32.7,19.0
bromo,32.7,13.3
dimethylphosphino,32.7,16.7
fluoromethyl,33.0,13.7
H,33.4,15.1
difluoromethyl,33.6,13.3
acetyl,35.5,18.4